Computed activation energies (electronic energies, gas phase; relative to separate molecules; closed-shell steps only)

SC1CCNCC1

| product | barrier (kcal/mol) | kind |
|---|---|---|
| SC1[CH-]C[NH2+]CC1 | 73.9 ± 0.6 | hydrogen shift |
| C1=CCNCC1.S | 76.7 ± 0.5 | loss of hydrogen sulfide |
| SCC1CCNC1 | 94.7 ± 0.5 |  |
| CCNCCC=S | 105.1 ± 0.6 |  |
| C=NCCC(C)S | 109.2 ± 0.5 |  |

NC(N)SS.O=c1ooc(S)c1Cl

| product | barrier (kcal/mol) | kind |
|---|---|---|
| NC(NC(=O)/C(Cl)=C(/S)OO)SS | 35.9 ± 0.9 |  |
| N[C@@H](N[C@]1(S)OOC(O)=C1Cl)SS | 67.5 ± 1.0 | addition |